Calculated reactions (gas phase, electronic energies; closed-shell steps only; ±2 kJ/mol)

NC[C@H]1CC=C(O)C[C@H]1O
- C=CC(=C)O.NC/C=C\O: Ea = 299 kJ/mol  (retro-[4+2] cycloaddition)
- C/C(O)=C\CC(C=O)CN: Ea = 379 kJ/mol

---

CC1=NN=C(N)CS1
- CC1=NNC(=N)CS1: Ea = 189 kJ/mol  ([1,3] hydrogen shift)
- C=C(N)/N=N/C(C)=S: Ea = 217 kJ/mol  (ring opening)
- CC1N=NC(N)=CS1: Ea = 242 kJ/mol  ([1,5] hydrogen shift)
- C=C1NN=C(N)CS1: Ea = 257 kJ/mol  ([1,3] hydrogen shift)
- C/C=N/N=C(/N)C=S: Ea = 287 kJ/mol
- CC1N=NC(=N)CS1: Ea = 324 kJ/mol  ([1,5] hydrogen shift)
- CS/C(C)=N\N=C=N: Ea = 397 kJ/mol

---

CCO[C@](C)([C@H](C)N)P(C)O
- C=CC(C)(OCC)P(C)O.N: Ea = 325 kJ/mol  (loss of ammonia)